[R]C1=CC(=O)OC1=O with hydrogen fluoride (addition): calculated barriers for 15 substituents R (gas phase, electronic energies; relative to separate molecules; lowest routes found; machine-learned potential, ±0.8 kcal/mol)

R = ethyl: CCC1=CC(=O)OC1=O.F → CCC1=CC(O)(F)OC1=O

R,barrier / kcal/mol,reaction energy / kcal/mol
aminomethyl,38,-2
formyl,39,-3
mercapto,39,-1
isopropyl,37,-2
dimethylphosphino,38,-1
acetyl,38,-3
difluoromethyl,39,-3
methylsulfinyl,39,-3
allyl,38,-2
ethyl,38,-2
chloro,39,-2
chloromethyl,38,-2
hydroxy,40,-1
acetoxy,39,-1
tert-butyl,38,-2